Isomers, calculated energies in kJ/mol (electronic energies, gas phase; best shapes found; ±2 kJ/mol)

| isomer | energy |
|---|---|
| C/C=C1/OCCC1=S | 0 |
| CC#CC(S)CC=O | 80 |
| CC#CC(=S)CCO | 101 |
| CC#C/C(S)=C/CO | 113 |
| CC=C=C1CCOS1 | 122 |
| C=C=C=C(S)CCO | 154 |
| CC#CC1(S)CCO1 | 162 |
| CC1OCCC2=C1S2 | 183 |

| isomer | energy |
|---|---|
| O=CC/N=C(\O)Cl | 0 |
| O=C(Cl)OC1CN1 | 32 |
| O[C@]1(Cl)O[C@@H]2CN21 | 143 |

| isomer | energy |
|---|---|
| CC(C)(Br)C(=O)O | 0 |
| CC(C)(O)C(=O)Br | 48 |
| CC1(C)OC1(O)Br | 150 |

| isomer | energy |
|---|---|
| C=C(C)N1C=CNC=C1 | 0 |
| CC1(C)C2C=NC=CN21 | 20 |
| C=C(C)[N+]1=CCN=C[CH-]1 | 66 |

| isomer | energy |
|---|---|
| C/C(S)=N/C=O | 0 |
| CC1=NCOS1 | 53 |
| CC1=NOCS1 | 126 |
| CC(=S)N1CO1 | 251 |

| isomer | energy |
|---|---|
| C[C@H]1CCC[C@@H]1C#N | 0 |
| C[C@@]12C=N[C@@H]1CCC2 | 111 |
| C[C@H]1CCCC2=N[C@@H]21 | 184 |
| C/C=C\CCC1C=N1 | 259 |